Calculated reactions, lowest barriers found (gas phase, no zero-point energy; reactants and products apart; from a machine-learned potential, ±3 kJ/mol)

CO[C@]1(Br)C=CC[C@@H]1O
  Br.COC1=C(O)CC=C1   Ea = 118 kJ/mol   energy change 83 kJ/mol  (loss of hydrogen bromide)
  Br.COC1=CC=CC1O   Ea = 137 kJ/mol   energy change 94 kJ/mol  (loss of hydrogen bromide)
  C=O.OC1CCC=C1Br   Ea = 220 kJ/mol   energy change 65 kJ/mol  (loss of formaldehyde)
  CO.OC1C=CC=C1Br   Ea = 262 kJ/mol   energy change 100 kJ/mol  (loss of methanol)
  COC1(Br)C=CC=C1.O   Ea = 286 kJ/mol   energy change 68 kJ/mol  (loss of water)
  C=CCC(Br)(C=O)OC   Ea = 308 kJ/mol   energy change 53 kJ/mol

CCC([SiH3])S.N#C[C]NC#N
  CCC(S)[SiH2]/C(C#N)=[NH+]\[C-]=N   Ea = 216 kJ/mol   energy change -112 kJ/mol  (addition)

CN1C=C1OP.O=C1NC1S
  CN1C[C@]1(OP)OC1=N[C@@H]1S   Ea = 21 kJ/mol   energy change -214 kJ/mol  (addition)

N[C@H](CO)C(=O)O[C@H](O)Cl
  NC(CO)C(=O)O.O=CCl   Ea = 81 kJ/mol   energy change 18 kJ/mol
  Cl.NC(CO)C(=O)OC=O   Ea = 129 kJ/mol   energy change 31 kJ/mol  (loss of hydrogen chloride)
  C=O.N/C=C(/O)OC(O)Cl   Ea = 203 kJ/mol   energy change 195 kJ/mol  (loss of formaldehyde)
  N[C@@H]1CO[C@]1(O)O[C@H](O)Cl   Ea = 253 kJ/mol   energy change 95 kJ/mol
  C=O.NCC(=O)OC(O)Cl   Ea = 365 kJ/mol   energy change 96 kJ/mol  (loss of formaldehyde)